Easiest reactions found, calculated (gas phase, no zero-point energy; reactants and products apart; closed-shell steps only; from a machine-learned potential)

C#CC(S)CC.CC(=S)N(C)C

| product | barrier (kJ/mol) | reaction energy (kJ/mol) | kind |
|---|---|---|---|
| C#CC(CC)SC(C)=S.CNC | 137 ± 4 | 27 ± 4 |  |
| CCC(S)=C=CC(C)(S)N(C)C | 147 ± 4 | -28 ± 4 | addition |
| C.C#CC(CC)SC(=S)N(C)C | 350 ± 4 | -19 ± 4 |  |

---

COC[C@@H](CN)C[C@H](C)N

| product | barrier (kJ/mol) | reaction energy (kJ/mol) | kind |
|---|---|---|---|
| C/C=C/C(CN)COC.N | 290 ± 3 | 67 ± 3 | loss of ammonia |
| C=C(COC)CC(C)N.N | 295 ± 3 | 61 ± 3 | loss of ammonia |
| C.COCC(CN)CC=N | 359 ± 9 | 71 ± 3 | loss of methane |
| C=N.COCCCC(C)N | 445 ± 3 | 98 ± 3 |  |

---

C[C@@H]1N[C@@H](F)[C@H](Br)O1

| product | barrier (kJ/mol) | reaction energy (kJ/mol) | kind |
|---|---|---|---|
| C[C@@H]1N[C@H](Br)[C@@H](F)O1 | 169 ± 2 | -10 ± 2 |  |
| C=CO[C@@H](Br)[C@@H](N)F | 339 ± 2 | 68 ± 2 |  |

---

CO[C@@]1(O)CC[C@@H](N)C1=O

| product | barrier (kJ/mol) | reaction energy (kJ/mol) | kind |
|---|---|---|---|
| CO.NC1CCC(=O)C1=O | 201 ± 3 | 70 ± 3 | loss of methanol |
| CCC(O)(OC)C(=O)C=N | 458 ± 3 | 60 ± 3 |  |